[R]CC(=O)Cl with dimethylamine (addition): calculated barriers against R (gas phase, no zero-point energy; relative to separate molecules; lowest routes found; from a machine-learned potential, ±0.7 kcal/mol)

R = formyl: CNC.O=CCC(=O)Cl → CN(C)C(O)(Cl)CC=O

| R | barrier (kcal/mol) | reaction energy (kcal/mol) |
|---|---|---|
| propynyl | 23.3 | -11.2 |
| trifluoromethoxy | 23.3 | -14.3 |
| mercapto | 23.7 | -15.3 |
| formyl | 23.9 | -10.1 |
| amino | 26.1 | -15.1 |
| difluoromethyl | 26.6 | -10.1 |
| vinyl | 27.3 | -12.4 |
| oxiranyl | 27.9 | -13.8 |
| propargyl | 28.5 | -11.1 |
| carboxymethyl | 29.3 | -9.4 |
| ethyl | 29.3 | -5.1 |
| fluoromethyl | 30.1 | -12.6 |
| cyclobutyl | 30.4 | -8.8 |